Addition, calculated barrier and reaction energy (gas phase, electronic energies; relative to separate molecules)

barrier, reaction energy in kcal/mol
C#[N+][O-].CC(C)CC=C=O>>CC(C)CCC(=O)C#[N+][O-]  36.2 ± 0.7  -28.6 ± 0.7
C=P.NC(=O)CC=C=O>>CPOC#CCC(N)=O  31.8 ± 0.6  -7.1 ± 0.6
C=P(C)(C)C.O=C=CCCCO>>CP(C)(C)(C)OCCCC=C=O  0.8 ± 0.8  -21.1 ± 0.8
CC=C=O.NN>>C/C=C(/O)NN  23.4 ± 0.4  -19.1 ± 0.4
BO.O=C=CCBr>>BO/C(O)=C\CBr  41.0 ± 0.5  -9.9 ± 0.5
C#CCC=C=O.F>>C#CCCC(=O)F  29.0 ± 0.5  -33.7 ± 0.5
FC1=CNN1.OC(O)C1=CC1>>OC(O)C1(C2(F)C=NN2)CC1  16.7 ± 0.8  -68.5 ± 0.8
C#N.N#CCCC=C=O>>N#CC/C=C\C(=O)C=N  40.5 ± 0.6  -11.6 ± 0.6
C=P.CC=C=O>>C=CC(=O)CP  24.3 ± 0.4  -30.5 ± 0.4
CC(=C=O)C1CC1.CO>>CO/C(O)=C(\C)C1CC1  29.5 ± 0.4  -15.7 ± 0.4